Loss of hydrogen, calculated barrier (gas phase, electronic energies; closed-shell steps only; from a machine-learned potential, ±0.5 kcal/mol)

barrier in kcal/mol
C[BH-](C)/[NH+]=C/O → CB(C)/N=C/O.[H][H]: 38.8
N/C(F)=C1/CON1 → N=C(F)C1=NOC1.[H][H]: 58.5
C/C(=C\O)[SiH](C)[SiH2]Br → C[Si@H]1[Si@H](Br)[C@@]1(C)C=O.[H][H]: 64.0
C=CC(C)(N)[SiH3] → C=CC1(C)N[SiH2]1.[H][H]: 76.1
C1=CNNCN1 → C1=NCNN=C1.[H][H]: 76.1
COPN → COP=N.[H][H]: 78.5
CCP(C)C(O)O → CCP(C)C(=O)O.[H][H]: 80.9
CCC(O)C(N)=S → CCC(=O)C(N)=S.[H][H]: 87.5
NC(CO)NS → NC(C=O)NS.[H][H]: 92.5
CC(C)(S)CCO → CC(C)(S)CC=O.[H][H]: 92.7